Isomers, calculated energies in kJ/mol (gas phase, no zero-point energy; best shapes found; from a machine-learned potential, ±3 kJ/mol)

Nc1nc(O)ncc1CO  0
Nc1nc(=O)[nH]cc1CO  4
N=c1[nH]c(=O)[nH]cc1CO  7
NC1=NC(=O)NCC12CO2  120
N=C1N=C([O-])[NH+]=CC1CO  172

[Cl][Al-]([Cl])([Br])[Cl+]C1CCCC1  0
CC1([Cl+][Al-]([Cl])([Cl])[Br])CCC1  68
[Cl][Al-]([Cl])([Cl])[Br+]CC1CCC1  73

C=C1[C@H](C)S[C@@]1(C)ON  0
C=C(ON)[C@]1(C)S[C@H]1C  4
C=C(ON)[C@H]1CS[C@H]1C  14
C=C(ON)C(=C)C(C)S  26

COC[C@H](N)C(=O)[C@@H](C)F  0
COCC(N)/C(O)=C(/C)F  42
COC[C@@H]1N[C@@]1(O)[C@@H](C)F  77